Loss of ketene: 7 computed examples (gas phase, electronic energies; products apart; closed-shell steps only; ±0.6 kcal/mol)

reaction energy in kcal/mol
CC(=O)OC(F)CN>>C=C=O.NCC(O)F  33
C=C(OC)OCSC>>C=C=O.COCSC  10
C=C(O)O/C(=C/N)CS>>C=C=O.NCC(=O)CS  1
CC(=O)OC(CS)C1CCC1>>C=C=O.OC(CS)C1CCC1  39
COCC(C)OC(C)=O>>C=C=O.COCC(C)O  38
C#CC(C)OC(C)=O>>C#CC(C)O.C=C=O  39
CC#CC(CCCl)OC(C)=O>>C=C=O.CC#CC(O)CCCl  39